Substituent effects on [R]C1CC(=O)N1 (ring opening), computed (gas phase, no zero-point energy; closed-shell steps only; lowest routes found; ±0.6 kcal/mol)

R = 4-cyanophenyl: N#Cc1ccc(C2CC(=O)N2)cc1 → C=C([O-])/[NH+]=C/c1ccc(C#N)cc1

| R | barrier relative to R = H (kcal/mol) | reaction energy (kcal/mol) |
|---|---|---|
| vinyl | -8 | 29 |
| ethynyl | -7 | 32 |
| dihydroxyboryl | -3 | 31 |
| propynyl | -8 | 30 |
| H | 0 | 36 |
| dimethylphosphino | -2 | 32 |
| 4-cyanophenyl | -8 | 32 |
| hydroxymethyl | 2 | 34 |
| silyl | -3 | 32 |
| methoxycarbonyl | -5 | 34 |
| carbamoyl | -4 | 34 |
| acetyl | -6 | 32 |
| 2-furyl | -10 | 28 |
| carboxy | -5 | 35 |
| cyclopropyl | -5 | 38 |
| trimethylsilyl | -4 | 30 |
| methylthio | -8 | 31 |
| phenyl | -9 | 30 |
(R = H: 55 kcal/mol)